Isomers, calculated energies in kcal/mol (electronic energies, gas phase; best shapes found; machine-learned potential, ±0.7 kcal/mol)

isomer,energy
C=C(Cl)C(=O)PCCC(=O)O,0
C=C(Cl)C1(O)OC(=O)CCP1,7
C=C(Cl)/C(O)=P/CCC(=O)O,7
C=C(Cl)C(=O)OC(=O)CCP,8

isomer,energy
CC(S)C1=C(N)C(O)(O)CC1,0
C[C@H](S)[C@H]1CCC(O)(O)C1=N,2
C[C@H](S)[C@H](C#N)CCC(O)O,3

isomer,energy
C=C/N=C(/C)OCC,0
C=C(/N=C/C)OCC,2
C=CNC(=C)OCC,6

isomer,energy
N=CC(=N)C1=NNCC1,0
N=C/C(N)=C1\CCN=N1,3
C/C=C(\N=N)C(=N)C=N,24
C=[NH+][N-]C(=C)C(=N)C=N,41